Computed reactions and their energies (electronic energies, gas phase; reactants and products apart; closed-shell steps only)

# NC#CC1C=COC1
→ NC1=C2[C@H]3[C@@H]1OC[C@@H]23: ΔE = 1.42 ± 0.02 eV
→ N=C=C1[C@H]2COC[C@@H]12: ΔE = 0.21 ± 0.02 eV
→ C/C(C#CN)=C\C=O: ΔE = -0.38 ± 0.02 eV
→ N=C=CC1C=COC1: ΔE = -0.53 ± 0.02 eV


# C=C(C)/C([SiH3])=C\C(C)=C\N
→ CC1=CC([SiH3])=C(C)CC1N: ΔE = -0.78 ± 0.03 eV  (ring closure (ring of 6))


# C=C1CON(C)SC1
→ C=C(C[O-])C/[S+]=N/C: ΔE = 1.63 ± 0.09 eV  (ring opening)
→ C=NSCC(=C)CO: ΔE = -1.16 ± 0.02 eV
→ C=C1CSC1.CN=O: ΔE = 1.19 ± 0.02 eV
→ C=C(CC)CON=S: ΔE = 0.39 ± 0.03 eV


# CSN1SOC1=O.NC1CN=C1Cl
→ CSN1SO[C@@]1(O)N[C@@H]1CN=C1Cl: ΔE = 0.30 ± 0.04 eV  (addition)


# C1=CCCC2CC=12
→ C=C1C2=CCCC12: ΔE = -0.21 ± 0.01 eV  ([1,3] shift of a group)
→ C#CC1=CC1.C=C: ΔE = 1.33 ± 0.01 eV  (retro-[4+2] cycloaddition)


# CCC(Br)C(=O)OCOC
→ COCOC(=O)C(C)CBr: ΔE = -0.07 ± 0.03 eV
→ CC/C(Br)=C(\O)OCOC: ΔE = 1.20 ± 0.03 eV  ([1,3] hydrogen shift)
→ CC/C(Br)=C(/O)OCOC: ΔE = 1.03 ± 0.03 eV  ([1,3] hydrogen shift)
→ C.CCC(Br)C(=O)OC=O: ΔE = -0.13 ± 0.03 eV  (loss of methane)
→ CCC(Br)C(=O)COCO: ΔE = 0.32 ± 0.03 eV


# COC1(C)CCNC1
→ CC1=CNCC1.CO: ΔE = 0.56 ± 0.02 eV  (loss of methanol)
→ COC1(C)[CH-]C[NH2+]C1: ΔE = 2.75 ± 0.02 eV  (hydrogen shift)
→ C=O.CC1CCNC1: ΔE = 0.55 ± 0.02 eV  (loss of formaldehyde)
→ CC1=CCNC1.CO: ΔE = 0.71 ± 0.03 eV  (loss of methanol)


# CC/C(C)=C/OF
→ C=C(C=O)CC.F: ΔE = -3.20 ± 0.02 eV  (loss of hydrogen fluoride)
→ CCC(C)(F)C=O: ΔE = -3.73 ± 0.02 eV  ([1,3] shift of a group)


# C=C1N(C)CC2CP12
→ CC1=PCC=CN1C: ΔE = -0.13 ± 0.02 eV
→ C=C1P=CCCN1C: ΔE = 0.14 ± 0.02 eV
→ CN1CC2CCC1=P2: ΔE = 2.47 ± 0.09 eV  ([1,3] shift of a group)


# C=C(C=S)NC(O)(C=O)CC
→ CC[C@@](O)(C=O)/N=C1\C[C@H]1S: ΔE = 0.95 ± 0.03 eV
→ CC[C@@]1(C=O)N[C@@H](C=S)CO1: ΔE = 0.06 ± 0.03 eV


# CCSCC(=O)CN
→ C=C(O)CN.CC=S: ΔE = 1.32 ± 0.03 eV
→ CCSC/C(O)=C\N: ΔE = 0.45 ± 0.02 eV  ([1,3] hydrogen shift)
→ CCS/C=C(/O)CN: ΔE = 0.37 ± 0.02 eV  ([1,3] hydrogen shift)
→ NCC1(O)CCSC1: ΔE = -0.32 ± 0.02 eV


# OC1CCCCO1
→ O=CCCCCO: ΔE = 0.48 ± 0.01 eV
→ C1=COCCC1.O: ΔE = 0.74 ± 0.01 eV  (loss of water)
→ O/C=C/CCCO: ΔE = 0.81 ± 0.01 eV
→ C=CCCC(O)O: ΔE = 0.51 ± 0.01 eV
→ CCCCOC=O: ΔE = -0.11 ± 0.01 eV
→ O=C1CCCCO1.[H][H]: ΔE = 0.66 ± 0.01 eV  (loss of hydrogen)
→ CCCCC(=O)O: ΔE = -0.75 ± 0.01 eV